Computed reactions, easiest found (gas phase, no zero-point energy; relative to separate molecules; closed-shell steps only)

**C/C(C=O)=N\O.C1CC2NN=C12**
1. CCC1NN=C1O/N=C(\C)C=O; ΔE = -198 ± 4 kJ/mol, Ea = 290 ± 4 kJ/mol

**CC#CC1CCN1C=S**
1. CC1=C=CCC/N=C/S1; ΔE = 13 ± 3 kJ/mol, Ea = 113 ± 3 kJ/mol  ([3,3] sigmatropic shift)
2. CC1=C=CCC/N=C\S1; ΔE = -32 ± 3 kJ/mol, Ea = 129 ± 3 kJ/mol  ([3,3] sigmatropic shift)
3. CC=C=CCCN=C=S; ΔE = -73 ± 3 kJ/mol, Ea = 205 ± 3 kJ/mol
4. C=C=C=CCCNC=S; ΔE = 11 ± 3 kJ/mol, Ea = 291 ± 3 kJ/mol
5. C=C=C1SCN2CCC12; ΔE = 5 ± 3 kJ/mol, Ea = 359 ± 3 kJ/mol

**C=C/C=C(\C)F.O=C1OC2NN12**
1. C/C(F)=C\[C@@H]1CN[C@@H]2OC(=O)N12; ΔE = -320 ± 4 kJ/mol, Ea = 124 ± 9 kJ/mol
2. CC(F)=C=CC[C@@]1(O)O[C@@H]2NN21; ΔE = 29 ± 4 kJ/mol, Ea = 188 ± 4 kJ/mol  (addition)